[1,3] shift of a group, calculated reaction energy (electronic energies, gas phase; closed-shell steps only)

(reaction energy; kcal/mol)
NO/C(Cl)=C1/C[SiH2]OC(=O)O1 | NC1(C(=O)Cl)C[SiH2]OC(=O)O1 | -62.0 ± 0.8
CCC#CC(OC)OC#N | CCC#CC(N=C=O)OC | -22.3 ± 0.7
BC(N)=C=NSSC | BN(C#CN)SSC | -1.5 ± 0.6
C[SiH](F)C(N)=C=N | C[SiH](F)NC#CN | -3.1 ± 0.5
C=CC(Cl)(Br)C#CS | C=CC(Cl)=C=C(S)Br | -7.4 ± 0.6
PSCS | P[SH+]C[S-] | 42.0 ± 0.3
C=C(O)C(Br)C(=O)O | O=C(O)/C=C(/O)CBr | -6.1 ± 0.6
C=C=C(F)C1CC1 | C=C1CCC=C1F | -41.6 ± 0.5
C#CC1=C(OC)SC1 | C#CC1(C)CSC1=O | -28.7 ± 0.6
C=C=CC(OC)C(C)(C)C | C=C(/C=C/C(C)(C)C)OC | -19.2 ± 0.4
C=C=C(SN)N(C)N(C)C | C=C(N)C(=S)N(C)N(C)C | -38.1 ± 0.7
CCC1C=CN(CO)N1 | CC[C@H]1N[C@@H]1/C=N\CO | 3.2 ± 0.6
C/C(=C/F)C(C)(C)O | CC(C)=C(C)C(O)F | -6.3 ± 0.6
O/C=C1\CC=CO1 | O=CC1C/C1=C/O | 14.3 ± 0.3
C/C=C(\OC)C(CO)PC | CPC(CO)C(=O)C(C)C | -24.0 ± 0.7